Calculated relative energies of isomers, kJ/mol (gas phase, electronic energies; best shapes found; from a machine-learned potential, ±3 kJ/mol)

BOC1(OC)CCCC1 < BOC(CCC=C)OC < BO[C@]1(OC)CC[C@@H]1C < [BH3-]O/C(CCC=C)=[O+]\C
0, 69, 70, 156